Calculated reactions, lowest barriers found (gas phase, no zero-point energy; products apart; ±0.03 eV)

reactant: C/C(N)=C(\CCBr)C(C)Cl
product: C/C=C(/CCBr)C(C)=N.Cl
barrier: 0.77 eV
reaction energy: 0.75 eV

reactant: C/C(N)=C(\CCBr)C(C)Cl
product: Br.C=C/C(=C(\C)N)C(C)Cl
barrier: 2.58 eV
reaction energy: 0.82 eV

reactant: C/C(N)=C(\CCBr)C(C)Cl
product: CC(=N)[C@@H](CCBr)[C@@H](C)Cl
barrier: 2.91 eV
reaction energy: -0.08 eV

reactant: C/C(N)=C(\CCBr)C(C)Cl
product: C=C(N)C(=C)C(C)Cl.CBr
barrier: 3.29 eV
reaction energy: 1.14 eV

reactant: C/C(N)=C(\CCBr)C(C)Cl
product: C.CC(=N)/C(=C\Cl)CCBr
barrier: 3.41 eV
reaction energy: 0.87 eV